Calculated reaction energies (gas phase, no zero-point energy; relative to separate molecules; from a machine-learned potential, ±0.8 kcal/mol)

reaction, reaction energy (kcal/mol)
C=CC=C.C=CCN=C=N -> C=CC/N=C1\CC=CCN1 | -34
C=CC=C.C=CCN=C=N -> C=CCN(C#N)C/C=C/C | -22
C=CC=C.C=CCN=C=N -> C=CCCN=C=NCC=C | -14
C=CC=C.N#CCCN=C=N -> N#CCCN1CC=CCC1=N | -39
C=CC=C.N#CCCN=C=N -> C/C=C\CN=C=NCCC#N | -15
C=CC=C.N#CCCN=C=N -> C=CCCN=C=NCCC#N | -15
C=C/C=C/OC.N=C=NCCCl -> COC1C=CCN(CCCl)C1=N | -31
C=C/C=C/OC.N=C=NCF -> COC1C=CCN(CF)C1=N | -31
C=C/C=C/OC.N=C=NCF -> C/C=C\[C@@H](OC)[C@@H](F)N=C=N | -21